Calculated start, saddle point and product (gas phase, electronic energies; from a machine-learned potential, ±0.6 kcal/mol)

CC1CC(N)=NC1=O → CC1CC(=N)NC1=O ([1,3] hydrogen shift)

Reactant (Å):
C -0.749 -1.096 -1.691
C -0.779 0.026 -0.666
C 0.575 0.641 -0.324
C 0.592 0.523 1.180
N 1.610 1.021 1.894
N -0.407 -0.086 1.733
C -1.278 -0.477 0.699
O -2.281 -1.124 0.855
H -0.462 -0.723 -2.673
H -1.732 -1.556 -1.762
H -0.036 -1.866 -1.393
H -1.480 0.797 -0.988
H 0.684 1.679 -0.635
H 1.406 0.074 -0.747
H 1.607 0.913 2.892
H 2.381 1.477 1.448

Transition state (Å), 48 kcal/mol above it:
C -0.764 -1.108 -1.633
C -0.728 0.045 -0.645
C 0.658 0.693 -0.454
C 0.811 0.654 1.030
N 1.629 1.042 1.964
N -0.184 0.016 1.659
C -1.149 -0.420 0.767
O -2.146 -1.049 1.015
H -0.539 -0.764 -2.642
H -1.750 -1.567 -1.630
H -0.034 -1.870 -1.358
H -1.458 0.800 -0.943
H 0.728 1.709 -0.837
H 1.451 0.106 -0.920
H 0.643 0.395 2.658
H 2.488 1.538 1.790

Product (Å), at -3 kcal/mol:
C -0.720 -1.082 -1.590
C -0.683 0.068 -0.597
C 0.698 0.701 -0.380
C 0.911 0.708 1.121
N 1.845 1.186 1.832
N -0.158 0.031 1.684
C -1.108 -0.399 0.788
O -2.098 -1.029 1.066
H -0.492 -0.734 -2.596
H -1.707 -1.541 -1.593
H 0.009 -1.846 -1.319
H -1.409 0.826 -0.896
H 0.771 1.714 -0.771
H 1.486 0.107 -0.844
H -0.231 -0.130 2.675
H 2.536 1.641 1.241

Changing bonds at start, saddle and product (Å; atoms numbered as listed): N5–H15 1.00, 1.37, 2.60; N6–H15 2.53, 1.35, 1.01